[1,5] hydrogen shift, calculated barrier and reaction energy (gas phase, no zero-point energy; closed-shell steps only; from a machine-learned potential)

barrier, reaction energy in kcal/mol
CC(=O)/C(CN)=C(/Br)CCl | C/C(O)=C(CN)/C(Br)=C/Cl | 31.9 ± 0.7 | 7.0 ± 0.7
CC1=C(N)C1=S | CC1=C(S)C1=N | 35.4 ± 0.4 | 15.4 ± 0.4
C=C1C/C1=C(\C)CC | C/C=C(\C)C1=C(C)C1 | 46.1 ± 0.3 | 1.7 ± 0.3
S=CSN1CC=NOC1 | [S+]#CSN1CC[N-]OC1 | 52.3 ± 2.1 | 50.0 ± 2.1
C=C(CN(N)C=O)C(=O)O | C/C(C[N+](=N)C=O)=C(\[O-])O | 53.5 ± 2.1 | 41.0 ± 2.1
C=C=C=C(CBr)SC | CC#C/C(=C\Br)SC | 61.0 ± 0.6 | -7.8 ± 0.6
C/C=C(\C#CN)OCC | CCOC(=C=C=N)CC | 61.5 ± 0.6 | -5.9 ± 0.6
C=C(S)C#CC#CC | C=C=C=C=CC(=C)S | 82.1 ± 0.6 | 7.8 ± 0.6
N=C1CCC(Cl)=C1Br | NC1=C(Br)C(Cl)=CC1 | 88.3 ± 0.6 | 3.9 ± 0.6
CC1=NC(=O)[C@@H](C)[C@H]1C | CC1=C(C)C(C)C(O)=N1 | 96.1 ± 0.6 | 6.3 ± 0.6